Calculated relative energies of isomers, kcal/mol (electronic energies, gas phase; best shapes found; machine-learned potential, ±0.6 kcal/mol)

| isomer | energy |
|---|---|
| CC1C(=N)C(=O)CC1=O | 0 |
| C[C@H]1C(=N)[C@@H]2O[C@@H]2C1=O | 24 |
| C[C@@H](C#N)C(=O)[C@@H]1CO1 | 27 |
| CCC(=O)[C@H]1O[C@H]1C#N | 28 |
| CC1=C(O)[C@H]2O[C@H]2C1=N | 31 |
| C[C@@H]1C(=O)[C@H]2OC2=C1N | 75 |
| C[C@H]1C(=N)[C@@H]2OC2=C1O | 92 |

| isomer | energy |
|---|---|
| CC1(O)OCC[SiH2]1 | 0 |
| CC(=O)[SiH2]CCO | 2 |
| C=C(O)[SiH2]CCO | 11 |

| isomer | energy |
|---|---|
| C=C(F)C(O)/C=N/CCl | 0 |
| C[C@]1(F)[C@@H](/N=C\Cl)[C@H]1O | 11 |
| CC(F)(C=O)/C=[NH+]/[CH-]Cl | 22 |

| isomer | energy |
|---|---|
| C=CN1CCC(F)C1=S | 0 |
| CCSC1=NCC=C1F | 6 |
| FC1=C2SCCN2CC1 | 9 |
| FC1C[CH-][N+]2=C1SCC2 | 33 |